Calculated reactions, lowest barriers found (electronic energies, gas phase; relative to separate molecules; products apart, ions in contact; closed-shell steps only)

reaction, barrier, reaction energy (kJ/mol)
C=CNNON.CNP(C)C>>CN(CCNNON)P(C)C  232 ± 3  -60 ± 3
CO[C@]1(C)NOCO[C@@H]1C>>C=C1NOCOC1C.CO  240 ± 3  73 ± 3
CO[C@]1(C)NOCO[C@@H]1C>>CN[C@@]1(OC)OCO[C@@H]1C  280 ± 3  -144 ± 3
CO[C@]1(C)NOCO[C@@H]1C>>CO[C@@]1(NO)CCO[C@@H]1C  397 ± 3  -12 ± 3
CO[C@]1(C)NOCO[C@@H]1C>>C[C@H]1OCCO[C@]1(C)NO  440 ± 3  -42 ± 3
C=C(C)OC(C)(C)Br>>Br.C=C(C)OC(=C)C  134 ± 2  87 ± 2
C=C(C)OC(C)(C)Br>>C=C(C)Br.CC(C)=O  207 ± 2  26 ± 2
C=C(C)OC(C)(C)Br>>C=C(C)Br.C=C(C)O  287 ± 2  72 ± 2
C=C(C)OC(C)(C)Br>>C=C=C.CC(C)(O)Br  331 ± 2  123 ± 2
C=C(C)OC(C)(C)Br>>C#CC.CC(C)(O)Br  348 ± 2  117 ± 2
O=C1CCON=C1Cl>>N=C(Cl)C(=O)CC=O  222 ± 9  -132 ± 2
O=C1CCON=C1Cl>>N#CCl.O=C1CCO1  269 ± 2  -61 ± 2
O=C1CCON=C1Cl>>C=CC(=O)/C(Cl)=N\O  273 ± 2  45 ± 2
O=C1CCON=C1Cl>>C=C.O=C=C(Cl)N=O  281 ± 2  222 ± 2
O=C1CCON=C1Cl>>OC1=CCON=C1Cl  300 ± 2  33 ± 2
O=C1CCON=C1Cl>>C=CC(=O)C(Cl)N=O  381 ± 2  107 ± 2
CC(C)N/C(N)=C/Cl>>CC(C)[NH2+]/C([NH-])=C/Cl  213 ± 2  154 ± 2
CC(C)N/C(N)=C/Cl>>CC(C)[N-]/C([NH3+])=C/Cl  217 ± 2  170 ± 2
CC(C)N/C(N)=C/Cl>>C.C/C=N\C(N)=C\Cl  425 ± 9  74 ± 2
C=C(Br)C#CS.C=C(N)PF>>C=C(Br)C#C[S-].CC(=[NH2+])PF  27 ± 3  -30 ± 3
C=C(Br)C#CS.C=C(N)PF>>C=C(Br)C(=C=S)C(C)(N)PF  28 ± 3  -137 ± 3
C=C(Br)C#CS.C=C(N)PF>>NC1(PF)CCC(Br)=C=C1S  88 ± 3  -85 ± 3
C=C(Br)C#CS.C=C(N)PF>>NC1(PF)CC(S)=C=C(Br)C1  89 ± 3  -78 ± 3
C=C(Br)C#CS.C=C(N)PF>>C=C(N)[P-]F.CC(Br)=C=C=[SH+]  128 ± 9  76 ± 9
C=C(Br)C#CS.C=C(N)PF>>C=C(Br)C#CSCC(N)PF  197 ± 3  -75 ± 3
C=C1CC(C)=COC1NC>>C=C(/C=N/C)CC(C)C=O  140 ± 3  -6 ± 3
C=C1CC(C)=COC1NC>>C=C(/C=N/C)C/C(C)=C\O  164 ± 3  -1 ± 3
C=C1CC(C)=COC1NC>>CNC=C1CC(C)(C=O)C1  183 ± 3  45 ± 3
C=C1CC(C)=COC1NC>>C=C(/C=N\C)C/C(C)=C\O  209 ± 3  59 ± 3
CC1(O)C=C1C(=O)N=O>>C/C(O)=C\C(=C=O)N=O  73 ± 9  -170 ± 9
CC1(O)C=C1C(=O)N=O>>C=C(C(C)=O)C(=O)N=O  134 ± 9  -177 ± 9